Calculated reactions (gas phase, no zero-point energy; relative to separate molecules; machine-learned potential)

C1=C(c2ccco2)C1.O
* O[C@H]1C[C@@H]1c1ccco1, Ea = 200 ± 2 kJ/mol
* OC1(c2ccco2)CC1, Ea = 202 ± 2 kJ/mol
* OC1C/C1=C1/CC=CO1, Ea = 215 ± 2 kJ/mol
* OC1C=CC(=C2CC2)O1, Ea = 232 ± 3 kJ/mol
* OC1CC=C(C2=CC2)O1, Ea = 254 ± 2 kJ/mol
* OC1C=C(C2=CC2)OC1, Ea = 264 ± 2 kJ/mol
* OC1(C2=CC2)CC=CO1, Ea = 267 ± 2 kJ/mol
* OC1(C2=CC2)C=CCO1, Ea = 274 ± 2 kJ/mol

C[C@H](N)CO[C@H](C)S
* CC(N)CO.CC=S, Ea = 164 ± 2 kJ/mol
* C/C=C/OC(C)S.N, Ea = 310 ± 2 kJ/mol
* C=C(C)N.CC(O)S, Ea = 317 ± 2 kJ/mol
* CC=N.COC(C)S, Ea = 344 ± 9 kJ/mol
* CC(N)CS.CC=O, Ea = 348 ± 2 kJ/mol
* C.CC(N)COC=S, Ea = 380 ± 9 kJ/mol
* CC(S)OCCCN, Ea = 494 ± 2 kJ/mol

C#CC(C)(Br)SC
* C#C[C-](C)[S+](C)Br, Ea = 129 ± 2 kJ/mol
* CSC(C)=C=CBr, Ea = 148 ± 9 kJ/mol
* C=C=C(C)Br.C=S, Ea = 187 ± 2 kJ/mol
* CSC1(C)C=C1Br, Ea = 204 ± 9 kJ/mol
* C#CC(C)(C)SBr, Ea = 261 ± 2 kJ/mol